[R]c1cc(Br)[nH]n1 ([1,5] hydrogen shift): calculated barriers for 8 substituents R (electronic energies, gas phase; closed-shell steps only; lowest routes found; from a machine-learned potential)

R = acetamido: CC(=O)Nc1cc(Br)[nH]n1 → CC(=O)NC1=CC(Br)N=N1

| R | barrier (kcal/mol) | reaction energy (kcal/mol) |
|---|---|---|
| acetamido | 54.3 ± 0.7 | 24.7 ± 0.7 |
| aminomethyl | 56.3 ± 0.6 | 25.9 ± 0.6 |
| cyanomethyl | 56.7 ± 0.7 | 27.1 ± 0.6 |
| H | 57.0 ± 0.5 | 27.6 ± 0.4 |
| vinyl | 57.2 ± 0.6 | 25.9 ± 0.6 |
| 4-pyridyl | 57.4 ± 0.9 | 27.5 ± 0.8 |
| ethynyl | 57.6 ± 0.6 | 27.2 ± 0.6 |
| trifluoromethyl | 58.5 ± 0.7 | 29.1 ± 0.7 |